Calculated reactions, lowest barriers found (gas phase, electronic energies; reactants and products apart; closed-shell steps only)

product, barrier, reaction energy (kcal/mol)

CC(=O)N1COCN(C)S1
C=C=O.CN1COCNS1	76.1 ± 0.7	40.6 ± 0.7
[CH]N(SN(C)CO)C(C)=O	83.6 ± 0.7	53.1 ± 0.7
C/C(O)=C(\C)Cl.[C-]#[N+]CC=N
CC(=O)C(C)(Cl)[C]NCC=N	29.0 ± 0.8	1.7 ± 0.8
C1CN2NC2N1.C=NC[SiH2]N
C=NC[Si@H](N)N1CCN[C@@H]1N	43.7 ± 2.1	-72.6 ± 0.8
CN(C[SiH2]N)N1CCN2NC21	93.9 ± 0.8	7.2 ± 0.8
OCC/C(O)=C\F
C=C(O)CF.C=O	46.5 ± 0.5	19.0 ± 0.5
O=C(CF)CCO	58.9 ± 0.5	-12.0 ± 0.5
C=C/C(O)=C\F.O	69.0 ± 0.5	12.6 ± 0.5
O[C@H]1CCO[C@H]1F	80.0 ± 0.5	-15.2 ± 0.5
OC(F)C1(O)CC1	84.7 ± 0.5	-2.0 ± 0.5
C/C(O)=C\F.C=O	95.5 ± 0.5	20.7 ± 0.5
O/C=C(/F)CCO	108.4 ± 0.5	-0.3 ± 0.5
N#CC(C=N)ONCO
N#CC(=O)C=N.NCO	48.3 ± 0.6	-23.8 ± 0.6
C#N.N=C=CONCO	56.5 ± 0.7	39.3 ± 0.6
C=NOC(C#N)C=N.O	59.1 ± 0.6	6.7 ± 0.6
C=C(O)CC(C)=O
C=C(C)O.C=C=O	38.6 ± 0.3	28.0 ± 0.3
CC1(O)CC(=O)C1	40.2 ± 0.3	7.2 ± 0.3
CC(=O)CC(C)=O	60.3 ± 0.3	-9.9 ± 0.3
C=C(O)/C=C(/C)O	63.6 ± 0.3	4.5 ± 0.3
C=C(O)/C=C(\C)O	65.5 ± 0.3	10.2 ± 0.3
C=C(O)CC(=C)O	69.4 ± 0.3	12.3 ± 0.3
C#CO.C=C(C)O	84.4 ± 0.3	61.6 ± 0.3
C=C=O.CC(C)=O	91.3 ± 0.3	17.0 ± 0.3